[1,3] hydrogen shift, calculated barrier and reaction energy (gas phase, electronic energies; closed-shell steps only; from a machine-learned potential)

(barrier, reaction energy; kcal/mol)
- O=C(O)/C=N/CS → OC(O)=C=NCS: 76.0 ± 0.5, +45.3 ± 0.5
- C/N=C/N(C)C → C=NCN(C)C: 83.2 ± 0.5, +12.9 ± 0.4
- Cc1nsc(Br)c1Cl → C=C1NSC(Br)=C1Cl: 79.3 ± 0.6, +29.5 ± 0.6
- C=C(N)N(S)CBr → CC(=N)N(S)CBr: 56.5 ± 0.5, -9.5 ± 0.5
- C=CC/C=N/CC=O → C=C/C=C/NCC=O: 63.1 ± 0.6, -1.6 ± 0.6
- CCC(=S)C(=O)CN → CCC(=S)/C(O)=C\N: 71.2 ± 0.6, -1.4 ± 0.6
- S=C1CONC1=S → S=C1CON=C1S: 34.5 ± 0.5, -9.0 ± 0.5
- S=C1CONC1=S → S=c1[nH]occ1S: 58.6 ± 0.5, -14.8 ± 0.5
- C/C=N/COC(C)=O → C=C(O)OC/N=C/C: 74.3 ± 0.6, +27.8 ± 0.6
- CCC(C)C(=O)P → CC/C(C)=C(\O)P: 71.1 ± 0.5, +9.1 ± 0.5
- C[BH-](C)C(C#[O+])CF → CB(C)C(C=O)CF: 7.3 ± 0.6, -28.0 ± 0.6
- O=C(O)C/C=N/CO → O=C(O)/C=C\NCO: 57.5 ± 0.6, -9.2 ± 0.6
- CS(=O)(=O)C/N=C/c1ccc(Cl)cc1 → C=S(=O)(O)C/N=C/c1ccc(Cl)cc1: 65.6 ± 1.0, +46.2 ± 1.0
- FC(F)(F)c1ccc(/C=N/CS)cc1 → FC(F)(F)c1ccc(/C=[NH+]/C[S-])cc1: 33.5 ± 1.0, +24.2 ± 1.0
- C=NC[SiH3] → C=[NH+]C[SiH2-]: 57.4 ± 0.3, +44.9 ± 0.3
- N/C=N/CC(N)=O → N=CNCC(N)=O: 48.6 ± 0.5, -0.7 ± 0.5
- NC(=O)CCCCOP(=O)(O)O → N=C(O)CCCCOP(=O)(O)O: 50.9 ± 0.8, +16.2 ± 0.8
- CCC(F)=C=C(O)O → CC/C(F)=C\C(=O)O: 33.1 ± 0.6, -44.4 ± 0.6
- CS(=O)C/N=C/CC#N → C[S+](O)[CH-]/N=C/CC#N: 52.3 ± 0.7, +23.2 ± 0.6
- NC1=NOOCN1 → N=C1NCOON1: 53.6 ± 0.5, +12.5 ± 0.5
- NC/N=C/S → NCNC=S: 28.3 ± 0.4, -10.9 ± 0.3
- C/C(O)=C1\CCC(Cl)OC1 → CC(=O)[C@@H]1CC[C@H](Cl)OC1: 69.0 ± 0.7, -11.4 ± 0.7
- CC(Cl)=C(N)N → C/C(Cl)=C(\[NH-])[NH3+]: 53.6 ± 0.4, +42.0 ± 0.4
- OCO[Si@@H](C=S)[C@@H]1CO1 → OCO/[Si](=C/S)C1CO1: 56.4 ± 2.1, +18.8 ± 0.6
- C=CCC/N=C/S(C)(=O)=O → C=CCC/N=C/S(=C)(=O)O: 64.3 ± 0.7, +43.5 ± 0.7